[R]CSSCC#N: calculated barriers against R (electronic energies, gas phase; products apart; closed-shell steps only; lowest routes found; from a machine-learned potential)

R = 4-chlorophenyl: N#CCSSCc1ccc(Cl)cc1 → N#CC=S.SCc1ccc(Cl)cc1

barrier, reaction energy (eV)
- 4-chlorophenyl  2.83 ± 0.04  +1.50 ± 0.04
- formyl  2.85 ± 0.02  +1.37 ± 0.02
- hydroxymethyl  2.76 ± 0.02  +1.42 ± 0.02
- trifluoromethyl  2.91 ± 0.03  +1.36 ± 0.03
- cyanomethyl  2.80 ± 0.03  +1.40 ± 0.03
- H  2.68 ± 0.02  +1.43 ± 0.02
- methylthio  2.63 ± 0.02  +1.48 ± 0.02